[4+2] cycloaddition, calculated (gas phase, no zero-point energy; relative to separate molecules; closed-shell steps only; ±4 kJ/mol)

barrier, reaction energy in kJ/mol
C=C1N=N1.CCNC(=O)F>>CCNC1(F)CC2=NN2O1  213  150
C#C/N=C/S.CSC=O>>CS[C@H]1C=C=N[C@@H](S)O1  130  26
C=N/C(Cl)=C\F.CC(=N)C(=N)N>>C[C@]1(C(=N)N)CN=C(Cl)[C@H](F)N1  69  -176
C=C(N)N=C=O.O/C(Cl)=C(\F)Br>>NC1=NC(=O)[C@](O)(Cl)[C@](F)(Br)C1  114  -232
CC#CC#N.O=C1COOC1>>CC1=C=C=NC2(COOC2)O1  191  159
C/C=C1/CC1=N.C=N/C(Cl)=C\F>>C[C@H]1CN=C(Cl)[C@@H](F)[C@]12CC2=N  62  -260
C=C1CC1=C=S.C=CN1NC1C>>C[C@H]1NN1[C@@H]1CC(=S)C2=C(C2)C1  107  -151
C/C=C1/CC1=N.C=N/C(Cl)=C\F>>C/C=C1/C[C@]12NCN=C(Cl)[C@H]2F  47  -242
FC1=CN=CC1.NC1C=C1CBr>>N[C@H]1[C@@H]2[C@H]3C[C@](F)(C=N3)[C@@]21CBr  30  -220
C=CC(=O)CO.O=COC(O)Cl>>OCC1=CCO[C@H](O[C@H](O)Cl)O1  137  -4
N#CSCS.O=C1C=C1>>SCSC1=NC2C=C2O1  141  79
FC1=CN=CC1.NC1C=C1CBr>>N[C@H]1[C@H]2[C@]1(CBr)[C@@H]1C[C@@]2(F)C=N1  33  -223